Calculated reactions, lowest barriers found (electronic energies, gas phase; reactants and products apart; from a machine-learned potential, ±0.8 kcal/mol)

{"reactant": "C=CC(N/C=C/S)OC(F)(F)F", "reactions_kcal_mol": [{"product": "N=CC(S)C/C=C/OC(F)(F)F", "barrier": 43.7, "reaction_energy": -3.7, "type": "[3,3] sigmatropic shift"}, {"product": "C=C[C@H](N[C@H]1CS1)OC(F)(F)F", "barrier": 44.2, "reaction_energy": -2.3}, {"product": "C=CC(NCC=S)OC(F)(F)F", "barrier": 59.0, "reaction_energy": 2.6, "type": "[1,3] hydrogen shift"}, {"product": "C=CC(/N=C/CS)OC(F)(F)F", "barrier": 62.7, "reaction_energy": -3.2, "type": "[1,3] hydrogen shift"}, {"product": "C/C=C\\OC(F)(F)F.N=C=CS", "barrier": 67.5, "reaction_energy": 24.3}, {"product": "C[C@H]1[C@@H](S)C=N[C@H]1OC(F)(F)F", "barrier": 71.9, "reaction_energy": -23.2}, {"product": "C=[C-]C([NH2+]/C=C/S)OC(F)(F)F", "barrier": 78.7, "reaction_energy": 76.4, "type": "[1,3] hydrogen shift"}]}
{"reactant": "CO[C@H]1N[C@@H]1Cl.FC1=NOCN1", "reactions_kcal_mol": [{"product": "CO[C@H]1N[C@@H]1Cl.FC1=NCON1", "barrier": 34.8, "reaction_energy": 0.4, "type": "hydrogen shift, carried by another molecule"}]}